Calculated reactions, lowest barriers found (gas phase, no zero-point energy; reactants and products apart; closed-shell steps only)

{
 "reactant": "CCOC(C)C(=O)C(C)(C)O",
 "reactions_kcal_mol": [
  {
   "product": "C/C=C(\\O)C(C)(C)O.CC=O",
   "reaction_energy": 13.9,
   "barrier": 59.9,
   "error": 0.5,
   "type": "loss of acetaldehyde"
  },
  {
   "product": "CC(C)=O.CCOC(C)C=O",
   "reaction_energy": 17.0,
   "barrier": 93.3,
   "error": 0.4,
   "type": "loss of acetone"
  }
 ]
}

{
 "reactant": "C1CNC2(C1)COC2",
 "reactions_kcal_mol": [
  {
   "product": "COCC1=NCCC1",
   "reaction_energy": -11.5,
   "barrier": 58.6,
   "error": 2.1
  },
  {
   "product": "[CH-]1OCC12CCC[NH2+]2",
   "reaction_energy": 71.0,
   "barrier": 72.2,
   "error": 0.6,
   "type": "hydrogen shift"
  },
  {
   "product": "COC[C-]1CCC=[NH+]1",
   "reaction_energy": 26.6,
   "barrier": 75.9,
   "error": 0.6
  },
  {
   "product": "[CH-]1C[NH2+]C2(C1)COC2",
   "reaction_energy": 72.5,
   "barrier": 77.6,
   "error": 0.6,
   "type": "hydrogen shift"
  },
  {
   "product": "CCCN=C1COC1",
   "reaction_energy": 9.8,
   "barrier": 105.8,
   "error": 0.6
  }
 ]
}

{
 "reactant": "COC/C(O)=N/S",
 "reactions_kcal_mol": [
  {
   "product": "COC/C(O)=[NH+]/[S-]",
   "reaction_energy": -4.3,
   "barrier": 44.0,
   "error": 0.5,
   "type": "[1,2] hydrogen shift"
  },
  {
   "product": "COCC#[N+][S-].O",
   "reaction_energy": 24.2,
   "barrier": 46.8,
   "error": 0.5,
   "type": "loss of water"
  },
  {
   "product": "CO/C=C(\\O)NS",
   "reaction_energy": 11.7,
   "barrier": 64.7,
   "error": 0.5,
   "type": "[1,3] hydrogen shift"
  }
 ]
}

{
 "reactant": "C=C(N)C(=C)Cl.S=c1cn[nH]o1",
 "reactions_kcal_mol": [
  {
   "product": "C/C(N)=C(/Cl)CSc1cnno1",
   "reaction_energy": -39.3,
   "barrier": 5.5,
   "error": 0.8,
   "type": "addition"
  },
  {
   "product": "NC1=C(Cl)CSC2(C=NNO2)C1",
   "reaction_energy": -25.5,
   "barrier": 15.7,
   "error": 0.9,
   "type": "[4+2] cycloaddition"
  },
  {
   "product": "C=C(Cl)C(=N)CC1NNOC1=S",
   "reaction_energy": -9.5,
   "barrier": 19.9,
   "error": 0.8,
   "type": "addition"
  },
  {
   "product": "NC1=C(Cl)CC2C(=S)ONN2C1",
   "reaction_energy": -27.0,
   "barrier": 25.7,
   "error": 0.9,
   "type": "[4+2] cycloaddition"
  },
  {
   "product": "C=C(Cl)C(=C)NC1(S)C=NNO1",
   "reaction_energy": -0.4,
   "barrier": 35.6,
   "error": 0.9,
   "type": "addition"
  }
 ]
}